Ring opening, calculated (gas phase, no zero-point energy; closed-shell steps only; machine-learned potential)

(reaction energy, barrier; kcal/mol)
O=C=C=C1BC1 | C=[BH-]C#CC#[O+] | -16.5 ± 0.4 | 0.8 ± 0.4
N#CC(Cl)(Br)/N=C1/C=N[C]S1 | N#CC(Cl)(Br)N=C=CN=C=S | -35.0 ± 2.2 | 7.5 ± 2.1
F[C@@]12OC[Si@@H]1[Si@H]2Cl | FC1=[O+]C[SiH]1[SiH-]Cl | 11.2 ± 0.5 | 19.5 ± 0.5
CC12CC=C1C(=S)OC2 | C=CC1=C(C)COC1=S | -29.6 ± 0.6 | 27.2 ± 0.6
SC1=CSCN1 | C=[NH+]/C(S)=C\[S-] | 18.2 ± 0.4 | 27.3 ± 0.4
CC1=NSC12N=C2O | C/C(N=S)=C1N=C\1O | 17.1 ± 2.1 | 27.3 ± 0.6
O=C=NC1C=C1Br | O=C=N/C=C/[C]Br | 18.6 ± 0.5 | 29.2 ± 0.5
O=C(F)C1C=C(Cl)C1 | C=C(Cl)/C=C\C(=O)F | -4.3 ± 0.6 | 34.0 ± 0.6
C/C=C(/CC)C1CN1 | C=[NH+][CH-]/C(=C\C)CC | 15.0 ± 0.6 | 40.0 ± 0.6
CON1CC1C(=O)F | C=[N+](/C=C(/[O-])F)OC | 14.0 ± 0.6 | 41.2 ± 0.6
NN[C@@H]1N[C@H]1O | NN[CH-]/[NH+]=C/O | 29.3 ± 0.4 | 43.2 ± 0.5
C=CC(CC)C1=NC1 | C=CC(C#[N+][CH2-])CC | 12.5 ± 0.6 | 66.0 ± 0.6